Lowest calculated barriers found (gas phase, no zero-point energy; products apart; ±3 kJ/mol)

reactant: CC(C)(O)CC/C(O)=C/Br
product: CC1(C)CCC(O)(CBr)O1
barrier: 208 kJ/mol
reaction energy: -69 kJ/mol

reactant: CC(C)(O)CC/C(O)=C/Br
product: CC(C)(O)CCC(=O)CBr
barrier: 274 kJ/mol
reaction energy: -31 kJ/mol

reactant: CC(C)(O)CC/C(O)=C/Br
product: CC(C)=CC/C(O)=C/Br.O
barrier: 294 kJ/mol
reaction energy: +59 kJ/mol

reactant: CC(C)(O)CC/C(O)=C/Br
product: Br.CC(C)(O)CCC=C=O
barrier: 308 kJ/mol
reaction energy: +69 kJ/mol

reactant: CC(C)(O)CC/C(O)=C/Br
product: CC(C)=O.CC/C(O)=C/Br
barrier: 365 kJ/mol
reaction energy: +40 kJ/mol